Calculated start, saddle point and product (gas phase, electronic energies; ±3 kJ/mol)

CC1=C=C(C)N(CF)OC1 → C=O.CC#C/C(C)=N/CF (retro-[4+2] cycloaddition)

20
reactant, positions in Å
C -0.11 -2.28 2.00
C 0.09 -1.41 0.81
C 0.98 -0.42 0.68
C 0.84 0.70 -0.05
C 1.91 1.46 -0.74
N -0.54 0.94 -0.26
C -0.99 2.08 -0.95
F -0.44 2.24 -2.22
O -0.98 -0.23 -1.06
C -0.97 -1.42 -0.28
H 0.67 -2.11 2.74
H -0.11 -3.34 1.73
H -1.08 -2.07 2.46
H 2.88 1.09 -0.42
H 1.81 1.36 -1.82
H 1.86 2.53 -0.52
H -0.70 2.95 -0.37
H -2.07 2.02 -1.08
H -0.87 -2.23 -1.00
H -1.93 -1.52 0.25

20
transition state, 33 kJ/mol above the reactant
C -0.06 -2.42 1.90
C 0.05 -1.32 0.90
C 0.81 -0.29 0.79
C 0.76 0.87 0.02
C 1.93 1.37 -0.77
N -0.49 1.27 -0.04
C -0.94 2.29 -0.93
F -0.25 2.37 -2.13
O -1.29 -0.26 -0.96
C -1.10 -1.37 -0.26
H 0.78 -2.41 2.58
H -0.09 -3.39 1.39
H -0.99 -2.32 2.47
H 2.84 0.95 -0.36
H 1.82 1.06 -1.81
H 1.99 2.45 -0.75
H -0.82 3.25 -0.42
H -1.98 2.09 -1.16
H -0.75 -2.19 -0.90
H -1.98 -1.67 0.33

20
product, -148 kJ/mol relative to the reactant
C 0.90 -2.50 2.49
C 0.79 -1.40 1.55
C 0.68 -0.47 0.78
C 0.62 0.63 -0.14
C 1.94 1.05 -0.74
N -0.54 1.13 -0.35
C -0.84 2.20 -1.23
F 0.22 2.73 -1.95
O -2.93 -0.39 -1.94
C -2.56 -0.75 -0.85
H 1.80 -2.40 3.10
H 0.96 -3.45 1.97
H 0.04 -2.53 3.15
H 2.73 0.43 -0.35
H 1.92 0.97 -1.83
H 2.15 2.09 -0.50
H -1.27 3.01 -0.64
H -1.58 1.84 -1.95
H -1.73 -1.46 -0.73
H -3.04 -0.40 0.07

Changing bonds at start, saddle and product (Å; atoms numbered as listed): C2-C10 1.52, 1.63, 4.17; N6-O9 1.48, 1.96, 3.24


C=C(C)/N=C(\C)C1CN1 → CC1=N[C@@](C)([C@@H]2CN2)C1 (ring closure (ring of 4))

21
reactant, positions in Å
C 1.75 2.07 -0.17
C 1.42 0.96 -0.84
C 1.59 0.80 -2.32
N 0.99 -0.21 -0.20
C -0.14 -0.28 0.39
C -1.16 0.81 0.52
C -0.45 -1.59 1.03
C -1.78 -2.24 0.90
N -1.40 -1.58 2.15
H 2.18 2.92 -0.68
H 1.64 2.12 0.90
H 2.02 1.70 -2.76
H 0.63 0.60 -2.80
H 2.25 -0.04 -2.52
H -0.95 1.62 -0.18
H -2.16 0.41 0.34
H -1.16 1.20 1.53
H 0.41 -2.25 1.09
H -1.80 -3.32 0.86
H -2.57 -1.74 0.35
H -1.12 -2.27 2.83

21
transition state, 174 kJ/mol above the reactant
C 1.44 1.18 0.06
C 1.21 0.51 -1.18
C 1.79 0.88 -2.51
N 0.44 -0.54 -0.98
C -0.24 -0.17 0.16
C -1.35 0.84 0.10
C -0.36 -1.24 1.19
C -1.65 -1.94 1.43
N -1.17 -0.94 2.38
H 1.72 2.23 0.11
H 1.79 0.57 0.87
H 2.20 1.89 -2.47
H 1.04 0.82 -3.29
H 2.60 0.20 -2.76
H -1.16 1.56 -0.69
H -2.29 0.32 -0.12
H -1.47 1.36 1.05
H 0.53 -1.83 1.32
H -1.59 -2.99 1.70
H -2.53 -1.66 0.87
H -0.76 -1.39 3.19

21
product, 13 kJ/mol relative to the reactant
C 1.03 0.92 0.12
C 1.14 0.38 -1.27
C 2.16 0.51 -2.34
N 0.03 -0.29 -1.33
C -0.32 0.13 0.07
C -1.56 0.98 0.11
C -0.35 -1.06 0.99
C -1.59 -1.71 1.44
N -0.84 -0.83 2.35
H 0.94 2.00 0.22
H 1.77 0.55 0.84
H 2.28 1.56 -2.62
H 1.87 -0.07 -3.21
H 3.13 0.16 -1.98
H -1.42 1.88 -0.48
H -2.41 0.44 -0.30
H -1.79 1.27 1.14
H 0.52 -1.71 0.88
H -1.57 -2.77 1.62
H -2.55 -1.31 1.13
H -0.30 -1.39 3.01

Bond lengths, start to saddle to product (Å; atoms in order): C1-C5 3.07, 2.16, 1.56